Loss of water, calculated barrier and reaction energy (gas phase, no zero-point energy; products apart; closed-shell steps only; machine-learned potential, ±0.6 kcal/mol)

barrier, reaction energy in kcal/mol
CC(=C=NO)N(C)C | C=[N+](C)[C-](C)C#N.O | 17 | -30
C=C(C(Br)CC)N(C)O | C=NC(=C)C(Br)CC.O | 58 | -23
C[C@@H](NO)[C@@H]1CCOC1 | CC(=N)C1CCOC1.O | 61 | -29
CC[C@@H]1[C@H](OC)N1O | CCC1=NC1OC.O | 64 | -18
C[C@@H]1NC[C@]2(O)N[C@H]12 | C[C@@H]1NCC2=N[C@@H]21.O | 74 | 45
CO[C@@H](CO)[C@@H](C)N | C=C(OC)C(C)N.O | 78 | 7
CO[C@@H](O)[C@@H]1CCON1C | CO/C=C1/CCON1C.O | 80 | 21